[1,5] shift of a group, calculated (gas phase, electronic energies; closed-shell steps only; machine-learned potential)

reaction energy in kcal/mol
- O=C=NC1=C2OC2CN1 → O=C1N=C2NCC=C2O1: -81.3 ± 0.7
- COC1(F)N=NC=CS1 → COC1=NN=CC(F)S1: -7.2 ± 0.6
- C[C@]12C[C@H]1N=C(C#N)C2=O → CC12CC=NC(C#N)=C1O2: 42.7 ± 0.7
- CCC1=CN(C)C(S)C=C1Br → CCC1=C(Br)[C@H](C)[C@@H](S)N=C1: -5.5 ± 0.8
- CC=C=C(F)C(F)=S → C#C/C(F)=C(/F)SC: 13.3 ± 0.6
- CC#C/C=C/CO → C=CC=C=C(C)O: -2.8 ± 0.3